Calculated start, saddle point and product (gas phase, electronic energies; from a machine-learned potential, ±0.7 kcal/mol)

CC[C@@H](N)[C@@H](C)[C@@](C)(O)F → CC[C@@H](N)[C@@H](C)C(C)=O.F (loss of hydrogen fluoride)

Start (Å)
C 0.97 2.97 -0.31
C 1.20 1.47 -0.42
C -0.04 0.63 -0.12
N -1.11 1.04 -1.03
C 0.27 -0.87 -0.28
C 1.46 -1.29 0.58
C -0.93 -1.78 0.00
C -1.47 -1.75 1.41
O -1.99 -1.57 -0.86
F -0.48 -3.09 -0.22
H 1.91 3.51 -0.39
H 0.32 3.34 -1.10
H 0.51 3.23 0.65
H 1.99 1.19 0.28
H 1.55 1.22 -1.42
H -0.30 0.80 0.94
H -1.98 0.60 -0.77
H -1.24 2.04 -0.97
H 0.52 -1.04 -1.33
H 2.39 -0.91 0.17
H 1.36 -0.91 1.60
H 1.54 -2.37 0.63
H -1.84 -0.75 1.64
H -2.30 -2.45 1.47
H -0.71 -2.03 2.12
H -1.64 -1.34 -1.73

Saddle point (Å), 41 kcal/mol above the start
C 1.03 3.05 -0.15
C 1.25 1.55 -0.28
C -0.04 0.75 -0.14
N -0.99 1.22 -1.15
C 0.20 -0.76 -0.35
C 1.40 -1.29 0.44
C -1.07 -1.48 -0.00
C -1.42 -1.75 1.42
O -2.03 -1.50 -0.87
F -0.70 -3.22 -0.63
H 1.98 3.58 -0.16
H 0.43 3.43 -0.97
H 0.53 3.29 0.79
H 1.96 1.22 0.49
H 1.70 1.32 -1.25
H -0.41 0.90 0.89
H -1.77 0.59 -1.25
H -1.36 2.13 -0.90
H 0.35 -0.91 -1.42
H 2.33 -0.94 -0.01
H 1.38 -0.96 1.47
H 1.40 -2.38 0.41
H -1.79 -0.80 1.83
H -2.21 -2.48 1.46
H -0.56 -2.07 2.01
H -1.63 -2.56 -1.12

Product (Å), 0 kcal/mol from the start
C 1.08 2.97 -0.35
C 1.24 1.46 -0.41
C -0.02 0.71 -0.01
N -1.11 1.09 -0.90
C 0.18 -0.81 -0.11
C 1.31 -1.32 0.80
C -1.09 -1.55 0.22
C -1.71 -1.36 1.58
O -1.61 -2.32 -0.57
F -0.27 -2.93 -2.73
H 2.02 3.47 -0.56
H 0.35 3.33 -1.08
H 0.75 3.29 0.64
H 2.05 1.17 0.25
H 1.51 1.15 -1.43
H -0.23 0.95 1.05
H -1.96 0.56 -0.72
H -1.34 2.06 -0.79
H 0.42 -1.05 -1.15
H 2.28 -1.01 0.42
H 1.21 -0.93 1.81
H 1.31 -2.40 0.85
H -1.92 -0.31 1.76
H -2.62 -1.94 1.65
H -1.01 -1.68 2.35
H -0.82 -2.71 -2.00

Changing bonds at start, saddle and product (Å; atoms numbered as listed): C7–F10 1.40, 1.88, 3.36; O9–H26 0.96, 1.16, 1.68; F10–H26 2.58, 1.24, 0.94